Lowest calculated barriers found (gas phase, no zero-point energy; relative to separate molecules; products apart, ions in contact; closed-shell steps only)

# ON1CC12CO2

| product | barrier (kcal/mol) | reaction energy (kcal/mol) |
|---|---|---|
| [O-][N+]1=C(CO)C1 | 31.0 ± 0.4 | 2.4 ± 0.4 |
| CC1(N=O)CO1 | 43.8 ± 2.0 | -20.1 ± 0.4 |
| O=NCC1CO1 | 45.5 ± 2.0 | -13.5 ± 0.4 |
| C=NC1(O)CO1 | 49.7 ± 0.6 | -57.1 ± 0.4 |
| C1=NC12CO2.O | 62.1 ± 2.0 | -12.4 ± 0.4 |
| OCC1=CN1O | 84.8 ± 0.4 | 7.0 ± 0.4 |

# C=CN(C#N)C(C)=O

| product | barrier (kcal/mol) | reaction energy (kcal/mol) |
|---|---|---|
| C=C=O.C=CN=C=N | 65.5 ± 0.6 | 40.6 ± 0.6 |
| C/C=N\C#N.C=C=O | 67.0 ± 0.6 | 32.0 ± 0.6 |
| C/C=N/C#N.C=C=O | 67.1 ± 0.6 | 31.9 ± 0.6 |
| C=CN(C#N)C(=C)O | 72.1 ± 0.6 | 23.7 ± 0.6 |
| C#C.CC(=O)N=C=N | 73.3 ± 0.6 | 44.9 ± 0.6 |

# C#C[C@H](P)[C@@H]1C[C@@H]1C

| product | barrier (kcal/mol) | reaction energy (kcal/mol) |
|---|---|---|
| C=C1P[C@@H]1[C@@H]1C[C@@H]1C | 59.1 ± 2.1 | -8.4 ± 0.6 |
| C#CC(P)C(=C)CC | 69.4 ± 2.1 | -6.8 ± 0.6 |
| C#C[C@@H]1P[C@@H]1C(C)C | 73.0 ± 2.1 | -14.2 ± 0.6 |
| C=C1[C@@H]2[C@H](C)[C@@H]2[C@H]1P | 94.8 ± 0.6 | -9.2 ± 0.6 |

# C=C(O)/N=N\CC

| product | barrier (kcal/mol) | reaction energy (kcal/mol) |
|---|---|---|
| C/C=N/N=C(\C)O | 26.9 ± 0.6 | -31.7 ± 0.5 |

# CB1CCN1C.NC=C=CC=O

| product | barrier (kcal/mol) | reaction energy (kcal/mol) |
|---|---|---|
| CB1O/C=C\C=C(\N)CCN1C | 71.5 ± 2.2 | -72.6 ± 0.8 |

# C=C(C=C=CO)CBr

| product | barrier (kcal/mol) | reaction energy (kcal/mol) |
|---|---|---|
| C/C(=C\C#CO)CBr | 51.5 ± 0.6 | 5.9 ± 0.6 |
| C=C(/C=C\C=O)CBr | 52.2 ± 0.6 | -19.1 ± 0.6 |
| C#C/C=C(\CO)CBr | 73.7 ± 0.6 | 2.8 ± 0.6 |
| C#CCBr.C#CCO | 80.2 ± 0.6 | 49.0 ± 0.6 |

# NOOC1CCO1

| product | barrier (kcal/mol) | reaction energy (kcal/mol) |
|---|---|---|
| [NH2+]=O.[O-]C1CCO1 | 12.9 ± 2.1 | 12.4 ± 2.1 |
| N=O.O=CCCO | 18.2 ± 0.5 | -35.6 ± 0.5 |
| N=O.OC1CCO1 | 18.3 ± 2.1 | -22.0 ± 0.5 |
| NO.O=C1CCO1 | 18.6 ± 2.1 | -59.0 ± 0.5 |

# NCN1CC[SiH](S)C1

| product | barrier (kcal/mol) | reaction energy (kcal/mol) |
|---|---|---|
| S[Si]12CCN(CN1)C2.[H][H] | 49.6 ± 0.6 | 9.8 ± 0.6 |
| CN(CN)CC[SiH]=S | 50.3 ± 0.6 | 17.6 ± 0.6 |
| CCN1CN[SiH](S)C1 | 52.5 ± 0.6 | -13.6 ± 0.6 |
| CCN(CN)C[SiH]=S | 53.0 ± 0.6 | 19.8 ± 0.6 |
| CN1CC[SiH](S)NC1 | 56.0 ± 0.6 | -16.5 ± 0.6 |
| C=N.S[SiH]1CCNC1 | 57.4 ± 0.6 | 22.1 ± 0.6 |
| C[SiH](S)C/C=N/CN | 79.0 ± 2.1 | -1.7 ± 0.6 |

# C=C(O)C(O)=C(C)C

| product | barrier (kcal/mol) | reaction energy (kcal/mol) |
|---|---|---|
| C=C(C)/C(O)=C(\C)O | 37.4 ± 0.4 | -0.9 ± 0.3 |
| CC(=O)C(O)=C(C)C | 57.1 ± 0.3 | -15.0 ± 0.3 |
| C=C(O)C(=O)C(C)C | 58.9 ± 0.3 | -14.8 ± 0.3 |

# CN[C@H]([SiH2]S)[C@@H](C)OC

| product | barrier (kcal/mol) | reaction energy (kcal/mol) |
|---|---|---|
| C/C=C(/NC)[SiH2]S.CO | 64.4 ± 0.6 | 11.5 ± 0.6 |
| C[NH2+]C([SiH2]S)[C-](C)OC | 70.2 ± 0.6 | 66.9 ± 0.7 |

# CCC(N)CCCl

| product | barrier (kcal/mol) | reaction energy (kcal/mol) |
|---|---|---|
| C=CC(N)CC.Cl | 59.5 ± 0.5 | 19.6 ± 0.5 |
| CC/C=C/CCl.N | 66.1 ± 0.5 | 16.1 ± 0.5 |
| C/C=C/CCCl.N | 76.0 ± 0.5 | 15.2 ± 0.5 |
| C/C=C\CCCl.N | 77.7 ± 0.5 | 16.3 ± 0.5 |
| CCC=N.CCCl | 84.4 ± 2.1 | 18.3 ± 0.5 |
| CC.N=CCCCl | 86.8 ± 2.1 | 18.6 ± 0.5 |
| CCC(=N)CCCl.[H][H] | 103.6 ± 0.5 | 27.9 ± 0.5 |

# C=C(C)C(C#N)(NC)OC

| product | barrier (kcal/mol) | reaction energy (kcal/mol) |
|---|---|---|
| C=O.CNC(C#N)=C(C)C | 45.5 ± 0.7 | 5.8 ± 0.7 |
| C=C(C)C1(NC)N=C1OC | 49.8 ± 0.7 | 27.9 ± 0.7 |
| C=C(C)/C(C#N)=N/C.CO | 50.4 ± 0.7 | 8.2 ± 0.7 |
| C=C(C)C(=C=N)NC.C=O | 57.7 ± 0.7 | 35.5 ± 0.7 |
| C=C=C.CNC(=C=N)OC | 82.2 ± 0.7 | 69.7 ± 0.7 |